Isomers, calculated energies in kcal/mol (electronic energies, gas phase; best shapes found; ±0.7 kcal/mol)

C=C(C)C(N)PF  0.0
CC(P)(C=N)CF  17.7
C[C@]1(CF)P[C@@H]1N  19.4
C/C(CF)=C(\N)P  19.4

C/C=C1/C[C@H](O)[C@](C)(Cl)S1  0.0
C[C@H]1C[C@@H](Cl)S/C1=C/CO  9.8
C/C=C(/C=C/O)SC(C)Cl  20.3
C=C/C(=C\CO)SC(C)Cl  29.0

B[C@H]1CCC(C)(C)[C@@]1(C)Br  0.0
BCC(C)(C)C(C)(Br)C=C  11.1
BC(=C)C(C)(Br)C(C)(C)C  13.3
BC/C(=C(\C)Br)C(C)(C)C  18.5
CC(C)(C)[C@](C)(Br)[C@@H]1BC1  23.4
CC(C)(C)[C@](C)(Br)[C@H]1BC1  25.6

CCOC(/C=N/C)CCl  0.0
CCOC/C(=C/Cl)NC  2.9
CCO[C@H]1[C@H](Cl)[C@H]1NC  16.8
[CH2-]/[NH+]=C/C(Cl)COCC  31.0

CC1=C(C(=O)F)NCCC1  0.0
O=C(F)[C@]12C[C@H]1CCCN2  14.1
CC/C=C(/C)C(=N)C(=O)F  17.2
C=CCC(C)C(=N)C(=O)F  18.0
C=N/C(C(=O)F)=C(/C)CC  21.9

C=C(C)C(=O)OC#N  0.0
CC1=C(OC#N)OC1  43.2
C=C1COC12OC2=N  49.0
CC1[CH-][O+]=C1OC#N  86.0

CNC(=O)CON=S  0.0
CNSN1OCC1=O  14.1
CNSCON=C=O  15.5
CN1SN2OCC12O  40.3

NC(=O)C1CSNP1N  0.0
C=C(C(N)=O)P(N)NS  19.7
C=C1P(N)NSC1(N)O  27.1
C=C(C(=N)O)P(N)NS  32.8
C/C(C(N)=O)=P(/N)=N/S  39.7

CCC(=O)C1(C)NCCSS1  0.0
C=C(OC)C1(C)NCCSS1  21.8
CO/C(C)=C(\C)SSCC=N  29.7
C=C(OC)/C(C)=N/CCSS  34.8

C/C(=C/Cl)CCCBr  0.0
C=C(CCl)CC(C)Br  0.4
C[C@]1(CCl)CC[C@H]1Br  1.6
C=C(CCl)CCCBr  1.8